Lowest calculated barriers found (gas phase, no zero-point energy; relative to separate molecules; products in contact; closed-shell steps only; from a machine-learned potential)

# C#CCB(C)O.CN(C)C#CS

| product | reaction energy (eV) | barrier (eV) | kind |
|---|---|---|---|
| CB(O)C/C=C/C(=C=S)N(C)C | -2.03 ± 0.04 | 1.06 ± 0.04 | addition |

# CC[C@]1(Br)C[C@]1(C)NO

| product | reaction energy (eV) | barrier (eV) | kind |
|---|---|---|---|
| C=C(CC)/C(C)=[NH+]/O.[Br-] | 0.85 ± 0.03 | 2.24 ± 0.03 | loss of bromide |
| CCC(Br)C/C(C)=N/O | -1.05 ± 0.03 | 3.51 ± 0.03 |  |

# C=C1CC/C(=C(/C)Cl)OC1

| product | reaction energy (eV) | barrier (eV) | kind |
|---|---|---|---|
| C=C1CCC(=O)C(C)(Cl)C1 | -1.01 ± 0.03 | 1.58 ± 0.03 | [3,3] sigmatropic shift |
| C=C1CO[C@]2([C@H](C)Cl)C[C@H]12 | 0.44 ± 0.03 | 3.72 ± 0.09 |  |
| C=C(CO)CC=C=C(C)Cl | 1.21 ± 0.03 | 3.72 ± 0.03 |  |
| C#CCO/C(CC)=C(\C)Cl | 1.61 ± 0.03 | 4.70 ± 0.09 |  |
| C[C@H](Cl)[C@]12C=C(CC1)CO2 | 3.00 ± 0.09 | 5.45 ± 0.09 |  |